Isomers, calculated energies in kJ/mol (gas phase, electronic energies; best shapes found; machine-learned potential, ±3 kJ/mol)

isomer,energy
C=CCC(O)/N=C(/C)[O-],0
C=CCC([O-])NC(C)=O,40
C=CCC(O)NC(=C)[O-],67
C=C[CH-]C(O)NC(C)=O,99
C=[C-]CC(O)NC(C)=O,144
CC(=O)NC1C[CH-]CO1,158